Lowest calculated barriers found (gas phase, electronic energies; reactants and products apart; closed-shell steps only)

From S=C(Cl)C1CON1

| product | barrier (eV) | reaction energy (eV) | kind |
|---|---|---|---|
| C=O.N=CC(=S)Cl | 1.61 ± 0.09 | -1.30 ± 0.02 | retro-[2+2] cycloaddition |
| Cl.S=C=C1CON1 | 2.24 ± 0.02 | 1.18 ± 0.02 | loss of hydrogen chloride |
| [O-]NC1C[S+]=C1Cl | 2.57 ± 0.09 | 0.93 ± 0.09 | [1,5] shift of a group |

---

From CC(S)N1CCC1=O

| product | barrier (eV) | reaction energy (eV) | kind |
|---|---|---|---|
| CC=S.O=C1CCN1 | 2.00 ± 0.02 | 0.98 ± 0.02 |  |
| C/C=N/CCC(=O)S | 2.23 ± 0.02 | 0.07 ± 0.02 |  |
| C=CN1CCC1=O.S | 2.39 ± 0.02 | 0.83 ± 0.02 | loss of hydrogen sulfide |
| C=C.CC(S)N=C=O | 2.60 ± 0.02 | 0.79 ± 0.02 | retro-[2+2] cycloaddition |
| C=C=O.C=NC(C)S | 2.98 ± 0.03 | 1.68 ± 0.02 | retro-[2+2] cycloaddition |
| CC([S-])[N+]1=C(O)CC1 | 3.53 ± 0.03 | 1.78 ± 0.02 |  |
| CC(S)NCC=C=O | 3.67 ± 0.02 | 0.84 ± 0.02 |  |
| C.O=C1CCN1C=S | 3.69 ± 0.09 | 0.42 ± 0.02 | loss of methane |
| CC(S)N1CC=C1O | 3.97 ± 0.02 | 1.51 ± 0.02 | [1,3] hydrogen shift |

---

From NS[Si]1(N)CCN1N

| product | barrier (eV) | reaction energy (eV) | kind |
|---|---|---|---|
| NN1CC[Si](N)(N)S1 | 1.77 ± 0.09 | -0.95 ± 0.02 |  |
| NS[Si](N)(N)N1CC1 | 2.83 ± 0.03 | -1.29 ± 0.02 |  |
| CCN(N)[Si](=N)SN | 3.12 ± 0.02 | 1.11 ± 0.02 |  |

---

From CC/C(=N\CCl)C(P)S

| product | barrier (eV) | reaction energy (eV) | kind |
|---|---|---|---|
| C=N[C@@](Cl)(CC)[C@@H](P)S | 1.59 ± 0.03 | 0.02 ± 0.03 | [1,3] shift of a group |
| C=N/C(=C/C)C(P)S.Cl | 1.84 ± 0.03 | 0.83 ± 0.03 | loss of hydrogen chloride |
| CC[C@@]1(NCCl)P[C@@H]1S | 1.86 ± 0.03 | 0.06 ± 0.03 |  |
| CC/C(NCCl)=C(/P)S | 2.29 ± 0.03 | -0.13 ± 0.03 | [1,3] hydrogen shift |
| CC/C(C=P)=N\CCl.S | 2.79 ± 0.09 | 0.78 ± 0.03 | loss of hydrogen sulfide |
| CCC(=C/P)/N=C\Cl.S | 3.16 ± 0.03 | 0.64 ± 0.03 | loss of hydrogen sulfide |

---

From B1CSNP1.O=C1SC1(O)Cl

| product | barrier (eV) | reaction energy (eV) | kind |
|---|---|---|---|
| O=C1[PH]2=[NH+]SC[BH-]2SC1(O)Cl | 0.61 ± 0.03 | -2.31 ± 0.03 |  |

---

From C=CC(C)(C)CC(=O)OC

| product | barrier (eV) | reaction energy (eV) | kind |
|---|---|---|---|
| C=CC(C)(C)/C=C(\O)OC | 3.36 ± 0.02 | 1.22 ± 0.02 | [1,3] hydrogen shift |
| COC1=CC(C)(C)C(C)O1 | 3.37 ± 0.02 | 0.55 ± 0.02 |  |
| COC1(O)C=CC(C)(C)C1 | 3.50 ± 0.02 | 0.34 ± 0.02 |  |
| CCC1OC(=O)CC1(C)C | 3.75 ± 0.02 | -0.98 ± 0.02 |  |

---

From C#C/C=C(/OC)C1=C(F)N1

| product | barrier (eV) | reaction energy (eV) | kind |
|---|---|---|---|
| C=C=C/C(OC)=C1N=C\1F | 0.93 ± 0.03 | -0.92 ± 0.03 | [1,7] hydrogen shift |
| COC1=C2NC2(F)C=C=C1 | 1.28 ± 0.03 | -0.36 ± 0.03 | ring closure (ring of 6) |

---

From COC(=S)C(=N)CN

| product | barrier (eV) | reaction energy (eV) | kind |
|---|---|---|---|
| C=[O+]/C([S-])=C(\N)CN | 2.41 ± 0.09 | 1.52 ± 0.09 | [1,5] hydrogen shift |
| CO.N=C1CNC1=S | 2.76 ± 0.03 | 1.19 ± 0.02 | loss of methanol |
| C=O.N=C(C=S)CN | 3.57 ± 0.03 | 1.11 ± 0.02 | loss of formaldehyde |
| COC=S.N#CCN | 4.44 ± 0.02 | 0.49 ± 0.02 |  |
| C=N.COC(=S)C=N | 4.71 ± 0.02 | 1.14 ± 0.02 |  |

---

From CC1=COCSC1(C)O

| product | barrier (eV) | reaction energy (eV) | kind |
|---|---|---|---|
| C/C(O)=C(/C)C=O.C=S | 1.49 ± 0.03 | 0.94 ± 0.03 | retro-[4+2] cycloaddition |
| C/C(O)=C(\C)C=O.C=S | 1.62 ± 0.03 | 0.69 ± 0.03 | retro-[4+2] cycloaddition |
| CC(=O)/C(C)=C\OCS | 2.03 ± 0.03 | 0.35 ± 0.03 |  |
| C=C1SCOC=C1C.O | 2.69 ± 0.03 | 0.47 ± 0.03 | loss of water |
| C=S.CC(=O)C(C)C=O | 2.69 ± 0.03 | 0.84 ± 0.03 |  |

---

From CCCC1=CP(C)CC1N

| product | barrier (eV) | reaction energy (eV) | kind |
|---|---|---|---|
| C.CCCC1=C(N)CP=C1 | 2.78 ± 0.03 | 0.41 ± 0.03 | loss of methane |
| CCCc1ccp(C)c1.N | 2.84 ± 0.03 | 0.35 ± 0.03 | loss of ammonia |
| CCC[C@@]12CP(C)C[C@@H]1N2 | 3.11 ± 0.03 | 0.38 ± 0.03 |  |
| CCC[C@@]12CP(C)[C@@H]1[C@@H]2N | 3.93 ± 0.09 | 1.05 ± 0.03 |  |
| CCC/C(C=N)=C/P(C)C | 4.24 ± 0.03 | 0.46 ± 0.03 |  |
| CCC/C=C/P(C)CC=N | 4.44 ± 0.03 | 0.65 ± 0.03 |  |

---

From C=C(N=O)[C@@H](C)[C@H](C)CC

| product | barrier (eV) | reaction energy (eV) | kind |
|---|---|---|---|
| CC[C@@H](C)[C@H](C)C1=NOC1 | 1.62 ± 0.03 | -0.07 ± 0.03 | ring closure (ring of 4) |
| CC[C@H]1CC/C(=N\O)[C@H]1C | 3.17 ± 0.04 | -1.41 ± 0.03 |  |

---

From C/N=C(\F)C(S)CCPC

| product | barrier (eV) | reaction energy (eV) | kind |
|---|---|---|---|
| C=N/C(F)=C\CCPC.S | 2.92 ± 0.09 | 1.11 ± 0.03 | loss of hydrogen sulfide |
| CN/C(F)=C(\S)CCPC | 2.97 ± 0.03 | 0.29 ± 0.03 | [1,3] hydrogen shift |
| CN1[C@@H](F)[C@H](S)CCP1C | 3.11 ± 0.03 | -0.96 ± 0.03 |  |
| CN1[C@@H](F)[C@@H](S)CCP1C | 3.14 ± 0.03 | -0.69 ± 0.03 |  |
| CN[C@@]1(F)S[C@H]1CCPC | 3.29 ± 0.03 | 0.33 ± 0.03 |  |
| C/N=C(\F)C=S.CCPC | 3.76 ± 0.03 | 1.07 ± 0.03 |  |